Calculated reactions, lowest barriers found (electronic energies, gas phase; products apart; closed-shell steps only; from a machine-learned potential)

# CN1CO[C@@H]2CC[C@H]21

| product | barrier (kcal/mol) | reaction energy (kcal/mol) | kind |
|---|---|---|---|
| CN(CO)C1=CCC1 | 61.0 ± 0.6 | -24.6 ± 0.6 |  |


# C#CC(C=C)SC

| product | barrier (kcal/mol) | reaction energy (kcal/mol) | kind |
|---|---|---|---|
| C#C/C=C\C.C=S | 41.5 ± 0.5 | +21.0 ± 0.5 |  |
| C=C=CC=C.C=S | 42.9 ± 0.5 | +21.5 ± 0.5 |  |
| CSC1=CCC=C1 | 66.5 ± 0.5 | -38.3 ± 0.5 |  |
| C#C.C=C=CSC | 68.3 ± 0.5 | +36.0 ± 0.5 | loss of acetylene |
| CSC1=CC=CC1 | 75.3 ± 0.5 | -38.5 ± 0.5 |  |


# CC[C@@]12C[C@@H](CN1)C(N)=C2Br

| product | barrier (kcal/mol) | reaction energy (kcal/mol) | kind |
|---|---|---|---|
| C=N.CCC1=C(Br)C(N)=CC1 | 36.2 ± 0.8 | +23.9 ± 0.8 | retro-[4+2] cycloaddition |
| CCC1=C(Br)[C@@H](N)[C@H](C=N)C1 | 65.7 ± 0.8 | +1.6 ± 0.8 |  |
| CCC1=CC(/C(N)=C/Br)CN1 | 66.1 ± 0.8 | +4.4 ± 0.8 |  |


# CC[C@@H]1O[Si-]=[O+][C@@H]1F

| product | barrier (kcal/mol) | reaction energy (kcal/mol) | kind |
|---|---|---|---|
| CCC1[CH-][O+]=[Si](F)O1 | 25.0 ± 0.6 | -7.2 ± 0.6 |  |
| CCC(=O)CF.[O+]#[Si-] | 80.4 ± 0.6 | +42.8 ± 0.6 |  |
| CC[C@@H]1O[C@@H]1F.[O+]#[Si-] | 83.1 ± 0.6 | +62.2 ± 0.6 |  |
| CC[C]O/[Si-]=[O+]\CF | 89.7 ± 0.6 | +76.2 ± 0.6 |  |


# CC(C)(NN)O/C=C\N

| product | barrier (kcal/mol) | reaction energy (kcal/mol) | kind |
|---|---|---|---|
| CC(C)=NN.NCC=O | 32.2 ± 0.6 | +4.7 ± 0.6 |  |
| C=C(C)NN.NCC=O | 42.3 ± 0.6 | +16.4 ± 0.6 |  |
| CC1(C)NNC(CN)O1 | 60.1 ± 0.6 | -14.6 ± 0.6 |  |


# O=C=C1CNC1O

| product | barrier (kcal/mol) | reaction energy (kcal/mol) | kind |
|---|---|---|---|
| [O-]C#CC/[NH+]=C/O | 38.5 ± 0.5 | +34.2 ± 0.5 | ring opening |
| NCC(=C=O)C=O | 40.1 ± 0.5 | -24.0 ± 0.5 |  |
| O=C=CCNC=O | 43.3 ± 0.6 | -30.1 ± 0.5 |  |
| C=[NH+]C(O)C#C[O-] | 50.1 ± 0.5 | +30.3 ± 0.5 | ring opening |
| O.O=C=C1C=NC1 | 55.0 ± 0.5 | +13.3 ± 0.5 | loss of water |
| C=N.O=C=C=CO | 59.8 ± 2.1 | +18.1 ± 0.5 | retro-[2+2] cycloaddition |


# [SiH3]CC(Br)(SP)SP

| product | barrier (kcal/mol) | reaction energy (kcal/mol) | kind |
|---|---|---|---|
| C=C(SP)SP.[SiH3]Br | 27.1 ± 0.6 | -5.4 ± 0.6 |  |
| [SiH3]CC([S-])(Br)[S+](P)P | 39.6 ± 0.6 | +31.6 ± 0.6 | [1,3] shift of a group |
| [SiH3]C(CBr)(SP)SP | 41.8 ± 0.6 | -0.2 ± 0.6 |  |
| PSC1(Br)C[SiH2]PS1.[H][H] | 64.0 ± 0.7 | -0.3 ± 0.6 | loss of hydrogen |


# CC(C)(C)C(=O)/C=N/O

| product | barrier (kcal/mol) | reaction energy (kcal/mol) | kind |
|---|---|---|---|
| CC(C)(C)C(=O)/C=[NH+]/[O-] | 57.7 ± 0.6 | +5.0 ± 0.6 | [1,2] hydrogen shift |
| CC(C)(C)C(=O)C#N.O | 61.9 ± 0.7 | -27.1 ± 0.6 | loss of water |
| CC(C)(C)C(O)=C=NO | 65.1 ± 0.6 | +27.3 ± 0.6 | [1,3] hydrogen shift |
| CC(C)(C)C(=O)CN=O | 75.8 ± 0.6 | +17.6 ± 0.6 | [1,3] hydrogen shift |
| C=C(C)C.O=C/C=N/O | 83.3 ± 0.7 | +27.0 ± 0.6 |  |


# CCC(=C=C=C=O)C=N

| product | barrier (kcal/mol) | reaction energy (kcal/mol) | kind |
|---|---|---|---|
| CCc1c#cc(=O)[nH]c1 | 20.9 ± 0.7 | -5.8 ± 0.7 | ring closure (ring of 6) |
| C=C.N=CC#CC=C=O | 55.5 ± 0.7 | +25.9 ± 0.6 | loss of ethylene |
| CCC(=C=N)C#CC=O | 63.9 ± 0.6 | +5.9 ± 0.6 | [1,5] hydrogen shift |


# N=CSC1CC1

| product | barrier (kcal/mol) | reaction energy (kcal/mol) | kind |
|---|---|---|---|
| C#N.SC1CC1 | 63.1 ± 0.4 | +12.1 ± 0.4 | loss of hydrogen cyanide |
| C=CCNC=S | 65.5 ± 0.4 | -11.6 ± 0.4 |  |
| C1=CC1.NC=S | 66.7 ± 0.4 | +41.1 ± 0.5 |  |
| CCC=S.[C-]#[NH+] | 69.0 ± 0.5 | +18.3 ± 0.4 |  |
| S=CNC1CC1 | 85.8 ± 2.0 | -5.4 ± 0.4 | [1,3] shift of a group |


# C=NCC(=C)/C(C)=N/C

| product | barrier (kcal/mol) | reaction energy (kcal/mol) | kind |
|---|---|---|---|
| C#N.C=C(C)/C(C)=N/C | 44.6 ± 0.6 | 0.0 ± 0.6 | loss of hydrogen cyanide |
| C=[N+]1CC(=C(C)[N-]C)C1 | 58.7 ± 0.6 | +56.4 ± 0.7 | ring closure (ring of 4) |
| C=[NH+][CH-]C(=C)/C(C)=N/C | 68.6 ± 0.6 | +18.6 ± 0.6 | [1,2] hydrogen shift |
| C#C/C(C)=N/C.C=NC | 71.0 ± 0.7 | +41.3 ± 0.6 |  |


# C=CN1CC(=O)CO1

| product | barrier (kcal/mol) | reaction energy (kcal/mol) | kind |
|---|---|---|---|
| C=CN=C.C=O.[C-]#[O+] | 39.5 ± 0.6 | -2.0 ± 0.6 |  |
| C/C=N/CC(=O)C=O | 54.2 ± 0.6 | -34.0 ± 0.6 |  |
| C=C1CON=CCO1 | 56.7 ± 0.7 | +11.7 ± 0.6 | [3,3] sigmatropic shift |
| C/C=[N+]1/CC([O-])=CO1 | 57.9 ± 0.6 | +35.1 ± 0.6 | [1,5] hydrogen shift |
| C=C[NH+]1CC([O-])=CO1 | 63.2 ± 0.6 | +51.3 ± 0.6 | hydrogen shift |
| C=C/N=C/C(=O)CO | 72.7 ± 0.6 | -31.5 ± 0.6 |  |